Loss of carbon monoxide: 4 computed examples (gas phase, electronic energies; products apart; closed-shell steps only; from a machine-learned potential, ±0.5 kcal/mol)

reaction energy in kcal/mol
O=C(S[SiH3])[SiH](F)S>>F[SiH](S)S[SiH3].[C-]#[O+]  -15
O=C([SiH3])C1COC1>>C=CCO[SiH3].[C-]#[O+]  -36
CC(CCN)C(=O)Cl>>CC(Cl)CCN.[C-]#[O+]  11
CC(CN)OCCC(=O)O>>CC(CN)OCCO.[C-]#[O+]  27